Calculated reaction energies (gas phase, no zero-point energy; products apart; closed-shell steps only; from a machine-learned potential)

{
  "reactant": "CC(C)C(O)(O)CC=O",
  "reactions_kcal_mol": [
    {
      "product": "C=CO.CC(C)C(=O)O",
      "reaction_energy": 8.2,
      "error": 0.4
    },
    {
      "product": "CC(C)C(=O)CC=O.O",
      "reaction_energy": 10.1,
      "error": 0.4,
      "type": "loss of water"
    },
    {
      "product": "CC(C)C(O)(O)/C=C\\O",
      "reaction_energy": 5.7,
      "error": 0.4
    },
    {
      "product": "CC(C)C(=O)O.CC=O",
      "reaction_energy": -1.0,
      "error": 0.4,
      "type": "loss of acetaldehyde"
    },
    {
      "product": "C[C@H]1C[C@H](O)CC1(O)O",
      "reaction_energy": -4.6,
      "error": 0.4
    },
    {
      "product": "CCC.O=CCC(=O)O",
      "reaction_energy": 3.2,
      "error": 0.4
    }
  ]
}

---

{
  "reactant": "Nc1ccc(-n2cccc2)cc1",
  "reactions_kcal_mol": [
    {
      "product": "N=C1C=CC(n2cccc2)=CC1",
      "reaction_energy": 27.6,
      "error": 0.9,
      "type": "[1,3] hydrogen shift"
    }
  ]
}